Ring closure (ring of 6): 6 computed examples (gas phase, electronic energies)

reaction energy, barrier in kcal/mol
C=N/C=C1/CCCC1=N | C1=NCNC2=C1CCC2 | -14 ± 1 | 11 ± 1
C#C/C=C(/C#N)C#CO[SiH3] | N#CC1=C=C(O[SiH3])C=C=C1 | 6 ± 2 | 29 ± 1
C=C/C(S)=C(/C)CN | C[C-]1C[NH2+]CC=C1S | 37 ± 1 | 38 ± 1
CC(=N)C#C/C=N\C=C/CS | CC(=N)C1=C=CN=CC1CS | 8 ± 1 | 40 ± 1
C=CSC(=S)C=C | [S-]C1=CCCC=[S+]1 | 15 ± 1 | 42 ± 1
C=C(C)C=C=C=CC | CC1=CC#CC(C)C1 | 18 ± 1 | 51 ± 1